Calculated reaction energies (electronic energies, gas phase; products apart; closed-shell steps only; ±0.6 kcal/mol)

product, reaction energy (kcal/mol)

From CPOC1(C)CC1
CC[C-](C)/[O+]=P/C	+17
C=P.CCC(C)=O	+12
C=CC(C)OPC	-6
C=C1CC1.CPO	+27
CC1=CC1.CPO	+38
From C=C(CCC)C(N)(O)CN
C=C(CCC)C(=O)CN.N	+7
C=C(CCC)C(=N)CN.O	+10
CCC[C@]1(C)NC[C@]1(N)O	+7
CCC[C@]1(C)N[C@@]1(O)CN	+11
C=CCCC.N=C(O)CN	+12
From C/C=C1\[SiH2]CCC1CCC
C=CC.CCC1=CCC[SiH2]1	+22
CCC[C@H]1CC[Si@H]2[C@@H]1[C@@H]2C	+13
C/C=C/[SiH2]CC/C=C/CC	+15
C[C@H]1[C@@H]2[SiH2]CC[C@H]2C[C@@H]1C	-11
From CCNCC(C)=S
C=C(C)S.CC=N	+15
CCN/C=C(\C)S	+2
C=C.CC(=S)CN	+22
From CNC1(O)OC=CSC1=S
CNC(=O)C(=S)SCC=O	-15
CNC(=O)C(=S)S/C=C\O	-13
CN.O=c1occsc1=S	+13
C=N.OC1=C(S)SC=CO1	+36
From C=CC(=C)C(C)(F)P
CC(F)(P)C1=CCC1	+7
C=C[C@]1(C)P[C@@]1(C)F	-3
C=C[C@]1(C)P[C@]1(C)F	-3
C=C1CCPC1(C)F	-20
C=C1[C@H](C)P[C@]1(C)F	-8
C=CC(=C)C(C)=P.F	+8
C=C1CCCC1(F)P	-15
From C=C(OC)OC(C)C(C)C
CC=C(C)C.COC(C)=O	-13
C=C(O)OC.CC=C(C)C	+13
C#COC(C)C(C)C.CO	+45
CO[C@]1(C)C[C@@H](C)[C@@H](C)O1	-20
From F[C@]1(Br)CC[C@H]2P[C@H]21
FC1=CC(PBr)CC1	-13
FC1(Br)C=C(P)CC1	+1
F[C@]1(Br)CC=C[C@H]1P	+6
BrC1=CC[C@H]2P[C@@H]12.F	+15
BrC1=C2PC2CC1.F	+42
CC[C@](F)(Br)[C@H]1C=P1	+25